Hydrogen shift, calculated (gas phase, no zero-point energy; closed-shell steps only; from a machine-learned potential, ±0.02 eV)

reaction energy in eV
CC(C)C1NC(=O)CNS1>>CC(C)C1[NH2+]C([O-])=CNS1  1.85
CC(F)C1=CCCS1>>CC(F)C1=C[CH-]C[SH+]1  2.28
C=C1CNC=CO1>>C=C1[CH-][NH+]=CCO1  0.96
FCC1CN2CC2=C1Cl>>FCC1=C(Cl)[C-]2C[NH+]2C1  0.58
CB1CC=CCN1C>>C[BH-]1CC=CC=[N+]1C  1.11
CC1SC=NS1>>CC1=[S+]C[N-]S1  1.20